Easiest reactions found, calculated (electronic energies, gas phase; products apart; closed-shell steps only)

C#CCCCOC=O
* C#CCC=C.O=CO, activation energy 231 ± 1 kJ/mol; ΔE = +70 ± 1 kJ/mol
* OC1C=C=CCCO1, activation energy 250 ± 1 kJ/mol; ΔE = +83 ± 1 kJ/mol
* C#CCCCO.[C-]#[O+], activation energy 304 ± 1 kJ/mol; ΔE = +54 ± 1 kJ/mol
O=CSS/C(O)=C(\S)NCF
* O=CS.OC(=S)C(=S)NCF, activation energy 102 ± 3 kJ/mol; ΔE = -7 ± 3 kJ/mol
* O=C=S.OC(=S)C(S)NCF, activation energy 142 ± 3 kJ/mol; ΔE = -68 ± 3 kJ/mol